Isomers, calculated energies in kcal/mol (gas phase, no zero-point energy; best shapes found)

| isomer | energy |
|---|---|
| C=C(C)[C@@]1(O)[C@@H](O[SiH3])N1S | 0.0 |
| C=C(C)[C@@](O)([SiH3])[C@@H](O)N=S | 22.4 ± 2.1 |
| C=C(C)[C@@](O)([SiH3])[C@H]1ON1S | 54.3 ± 0.7 |

| isomer | energy |
|---|---|
| CC1CN(S)/C(=N\O)CCO1 | 0.0 |
| C=C(C)OCC/C(=N/S)NO | 9.1 ± 0.8 |
| C=C(C)OCCC(N=[SH+])N[O-] | 40.2 ± 0.8 |